Computed reactions and their energies (gas phase, electronic energies; reactants and products apart; closed-shell steps only)

reaction, reaction energy (kJ/mol)
CC(C=N)N=O.NC1=CCC1F>>C[C@H](N=O)[C@H](N)[C@@H]1C[C@H](F)C1=N  -106 ± 4
OPN/N=C(\F)C1CCNN1>>F[C@]1([C@H]2CCNN2)NNPO1  -18 ± 3
OPN/N=C(\F)C1CCNN1>>N=[NH+]CC/C=C(\F)[N-]NPO  206 ± 9
OPN/N=C(\F)C1CCNN1>>N=CCC(N)/C(F)=N/NPO  -57 ± 3
OPN/N=C(\F)C1CCNN1>>OPNN/C(F)=C1\CCNN1  58 ± 3
CC(=C=O)C1C=CN1>>CC(=C=O)/C=C/C=N  -108 ± 2
CC(=C=O)C1C=CN1>>Cc1ccc[nH]c1=O  -303 ± 2
CC(=C=O)C1C=CN1>>C[C@]1(C=O)[C@H]2C=N[C@H]21  42 ± 2
CC(=C=O)C1C=CN1>>C[C@H]1C(=O)[C@@H]2C=N[C@H]12  -33 ± 2
CC(=C=O)C1C=CN1>>C=C1C(=O)[C@H]2CN[C@@H]12  -9 ± 2
CC(=C=O)C1C=CN1>>C=C1C(=O)[NH+]2[CH-]CC12  201 ± 2
O=C(Br)/C=C1/CN1>>O/C(Br)=C\C1=NC1  39 ± 2
O=C(Br)/C=C1/CN1>>Br.O=C=CC1=NC1  99 ± 2
O=C(Br)/C=C1/CN1>>N=C1CC1C(=O)Br  -14 ± 2
O=C(Br)/C=C1/CN1>>Br.O=C=C=C1CN1  170 ± 2
CC(P)(CSSP)NO>>C/C(CSSP)=[NH+]/[O-].P  77 ± 3
CC(P)(CSSP)NO>>CC(P)(CS)NO.P=S  93 ± 3
CC(P)(CSSP)NO>>CC(O)(CSSP)NP  -173 ± 3
CC(P)(CSSP)NO>>C=C(P)CSSP.NO  99 ± 3
CC(P)(CSSP)NO>>CC(P)CSSP.N=O  129 ± 3
C1=NOCNCC1>>C=NCCCN=O  89 ± 2
C1=NOCNCC1>>C=NCC/C=N\O  22 ± 2
C1=NOCNCC1>>C=CNOCN=C  105 ± 2
C1=NOCNCC1>>N=CCCNC=O  -192 ± 2